Computed reactions, easiest found (electronic energies, gas phase; reactants and products apart; machine-learned potential)

product, reaction energy, barrier (kcal/mol)

From B1=C[C]OC1.OC1(F)C=NC1
O=C(F)/C=N\CC1C=BCO1	-59.5 ± 0.8	18.9 ± 0.9

From CC1(C)CC=C1F
C=CC(F)=C(C)C	-9.8 ± 0.5	38.2 ± 0.5
C#CF.C=C(C)C	50.0 ± 0.5	91.2 ± 2.1
CC(C)(F)C1=CC1	22.8 ± 0.5	92.1 ± 0.5

From C=C(N)C[C@@H](C)N[C@@H](C)O
C=C(N)CC(C)N.CC=O	13.7 ± 0.7	38.2 ± 0.7
C=C(N)CC(C)/N=C/C.O	10.2 ± 0.7	55.3 ± 0.7
C[C@@H]1C[C@@](C)(N)N1[C@@H](C)O	3.6 ± 0.7	56.4 ± 0.8
C=CNC(C)CC(=C)N.O	14.6 ± 0.7	56.8 ± 0.7
C=C(N)C[C@@H](C)[NH2+][C@@H]([CH2-])O	66.9 ± 0.7	72.1 ± 0.7
C[C@@H]1C[C@H](N)CO[C@H](C)N1	-2.4 ± 0.7	74.6 ± 0.7
C.C=C(N)CC(C)NC=O	-3.5 ± 0.7	76.8 ± 0.7
C[C@@H]1C[C@@](C)(N)[C@](C)(O)N1	-17.4 ± 0.7	85.5 ± 0.8

From NC(O)CCS
N.O=CCCS	9.8 ± 0.4	40.5 ± 0.4
N=CCCS.O	13.9 ± 0.4	51.4 ± 0.4
N/C=C\CS.O	13.3 ± 0.4	58.7 ± 0.4
N/C=C/CS.O	14.2 ± 0.4	59.2 ± 0.4
N.O/C=C/CS	18.3 ± 0.4	69.1 ± 0.4
C=S.CC(N)O	26.2 ± 0.4	86.7 ± 0.4